Easiest reactions found, calculated (electronic energies, gas phase; relative to separate molecules; products apart, ions in contact; closed-shell steps only; from a machine-learned potential)

Reactions of Cc1[c-][n+](N)sc1
1. CC(=C=NN)C=S; barrier 36 ± 2 kJ/mol; ΔE -29 ± 2 kJ/mol  (ring opening)
2. CC([C]S)=C=NN; barrier 279 ± 2 kJ/mol; ΔE 162 ± 2 kJ/mol


Reactions of CC(C)C(=C=S)OCS
1. C=S.CC(C)C(=O)C=S; barrier 121 ± 9 kJ/mol; ΔE 13 ± 3 kJ/mol
2. CC(C)C1=C(S)SCO1; barrier 121 ± 3 kJ/mol; ΔE -104 ± 3 kJ/mol
3. C=S.CC(C)C(O)=C=S; barrier 188 ± 3 kJ/mol; ΔE 82 ± 3 kJ/mol
4. C=[SH+].CC(C)C([O-])=C=S; barrier 206 ± 9 kJ/mol; ΔE 189 ± 9 kJ/mol  (dissociation)


Reactions of C#CC1=C=C(C)NCC1
1. C#CC(=C)C#CC.C=N; barrier 177 ± 3 kJ/mol; ΔE 80 ± 3 kJ/mol  (retro-[4+2] cycloaddition)
2. C#CC#CC(C)=N.C=C; barrier 200 ± 3 kJ/mol; ΔE 56 ± 3 kJ/mol  (retro-[4+2] cycloaddition)
3. C=C1C2=C1C(C)=NCC2; barrier 265 ± 3 kJ/mol; ΔE -21 ± 3 kJ/mol


Reactions of FC1(Cl)CN=N1.OC1=CSCC1
1. O=C1CCS[C@H]1N1C[C@](F)(Cl)N1; barrier 56 ± 4 kJ/mol; ΔE -118 ± 4 kJ/mol  (addition)
2. OC1=CCS[C@H]1N1C[C@](F)(Cl)N1; barrier 121 ± 4 kJ/mol; ΔE -101 ± 4 kJ/mol  (addition)


Reactions of CC1(C=O)C=N1.NOCSCF
1. CC1C=N1.O=CNOCSCF; barrier 297 ± 4 kJ/mol; ΔE -12 ± 4 kJ/mol


Reactions of C=C=C=C(Br)NC#N
1. C=C=C1C(Br)N1C#N; barrier 283 ± 2 kJ/mol; ΔE 83 ± 3 kJ/mol


Reactions of CC=C=C1CCC1Br
1. Br.CC#CC1=CCC1; barrier 181 ± 2 kJ/mol; ΔE 77 ± 2 kJ/mol  (loss of hydrogen bromide)
2. Br.CC=C=C1C=CC1; barrier 215 ± 2 kJ/mol; ΔE 100 ± 2 kJ/mol  (loss of hydrogen bromide)
3. C=CC#CC(Br)CC; barrier 303 ± 9 kJ/mol; ΔE -19 ± 2 kJ/mol
4. C/C=C\C1=C(Br)CC1; barrier 366 ± 2 kJ/mol; ΔE -60 ± 2 kJ/mol  ([1,3] hydrogen shift)


Reactions of C=CC(C)C(=O)C=N
1. C[C@H]1N=CC(=O)[C@@H]1C; barrier 296 ± 2 kJ/mol; ΔE -84 ± 2 kJ/mol
2. C=C/C(C)=C(/O)C=N; barrier 309 ± 2 kJ/mol; ΔE 15 ± 2 kJ/mol  ([1,3] hydrogen shift)
3. C=CC(C)C(O)=C=N; barrier 325 ± 2 kJ/mol; ΔE 96 ± 2 kJ/mol  ([1,3] hydrogen shift)
4. C[C@H]1C=C[C@@H](N)C1=O; barrier 384 ± 2 kJ/mol; ΔE -68 ± 2 kJ/mol